Calculated reactions, lowest barriers found (electronic energies, gas phase; reactants and products apart; closed-shell steps only)

CC(=O)[C@@]1(O)OC(=O)[C@@]1(C)F
→ CC(=O)C(=O)O.CC(F)=C=O: energy change 31.4 ± 0.8 kcal/mol, barrier 46.3 ± 0.8 kcal/mol
→ C=C1C(=O)OC1(O)C(C)=O.F: energy change 15.4 ± 0.8 kcal/mol, barrier 67.8 ± 0.8 kcal/mol
→ C=C(O)[C@@]1(O)OC(=O)[C@@]1(C)F: energy change 13.1 ± 0.8 kcal/mol, barrier 76.6 ± 0.8 kcal/mol


C=CC(C)(CC)C(=C)CC
→ C=C.C=C(CC)/C(C)=C/C: energy change 20.0 ± 0.4 kcal/mol, barrier 59.5 ± 0.4 kcal/mol
→ C=C1[C@@H](C)[C@@H](C)[C@@]1(C)CC: energy change -0.8 ± 0.4 kcal/mol, barrier 63.9 ± 2.0 kcal/mol
→ CC[C@@H]1CC=C[C@]1(C)CC: energy change -18.6 ± 0.4 kcal/mol, barrier 106.2 ± 0.4 kcal/mol
→ C=C.C=CC(C)(C=C)CC: energy change 27.0 ± 0.4 kcal/mol, barrier 116.9 ± 0.4 kcal/mol


N=CC1=C(Cl)CC=C1Cl
→ N=CC1=C(Cl)C=CC1Cl: energy change 0.7 ± 0.6 kcal/mol, barrier 33.3 ± 0.6 kcal/mol


C=C(C)PCC.NC1C=C1CCl
→ C=C(C[C@@]1(CCl)C[C@@H]1N)PCC: energy change -50.0 ± 0.8 kcal/mol, barrier 22.2 ± 0.8 kcal/mol


CC#C/C=N/C1=CC1
→ C=C=C=CNC1=CC1: energy change 9.8 ± 0.6 kcal/mol, barrier 62.1 ± 0.6 kcal/mol


CC1=C=C(S)CNC1
→ CC1=CC(=S)CNC1: energy change -43.8 ± 0.6 kcal/mol, barrier 24.9 ± 0.6 kcal/mol
→ C=C(S)C#CC.C=N: energy change 13.6 ± 0.6 kcal/mol, barrier 36.5 ± 0.6 kcal/mol
→ CC1CNCC1=C=S: energy change -29.1 ± 0.6 kcal/mol, barrier 52.4 ± 0.6 kcal/mol
→ C=NCC(S)C#CC: energy change -3.8 ± 0.6 kcal/mol, barrier 53.5 ± 0.6 kcal/mol


C=C1CC1Cl.N/C(S)=N\O
→ C[C@@]1(N(O)C(N)=S)C[C@H]1Cl: energy change -40.7 ± 0.7 kcal/mol, barrier 19.1 ± 0.7 kcal/mol
→ C[C@@]1([C@@](N)(S)N=O)C[C@H]1Cl: energy change -15.8 ± 0.7 kcal/mol, barrier 33.1 ± 0.7 kcal/mol
→ N=C(S)N(O)C[C@@H]1C[C@@H]1Cl: energy change -23.9 ± 0.7 kcal/mol, barrier 38.2 ± 0.7 kcal/mol
→ C[C@@]1(N(O)C(=N)S)C[C@H]1Cl: energy change -26.1 ± 0.7 kcal/mol, barrier 39.0 ± 0.7 kcal/mol
→ N/C(=N\O)SC[C@@H]1C[C@@H]1Cl: energy change -36.3 ± 0.7 kcal/mol, barrier 42.4 ± 2.1 kcal/mol
→ C[C@@]1(N/C(S)=N\O)C[C@H]1Cl: energy change -32.3 ± 0.7 kcal/mol, barrier 56.3 ± 0.7 kcal/mol


CC[C@@]1(C)N(C)[C@@]1(O)S
→ CCC(C)(NC)C(O)=S: energy change -21.1 ± 0.6 kcal/mol, barrier 25.3 ± 0.6 kcal/mol